Easiest reactions found, calculated (electronic energies, gas phase; reactants and products apart; closed-shell steps only; machine-learned potential)

Reactions of C=C=NC(=O)Br.C[NH+]1N[BH-]1C=O
1. CNBC=O.O=C(Br)/N=C1/CN1; barrier 1.19 ± 0.04 eV; energy change -0.93 ± 0.04 eV

* * *

Reactions of C=CC1=CC(Cl)CC1
1. C=CC1=CCC=C1.Cl; barrier 1.69 ± 0.02 eV; energy change 0.72 ± 0.02 eV
2. C=CC1=CC=CC1.Cl; barrier 1.91 ± 0.03 eV; energy change 0.67 ± 0.02 eV
3. C/C=C1\C=C(Cl)CC1; barrier 3.60 ± 0.03 eV; energy change -0.01 ± 0.02 eV
4. C/C=C1/C=C(Cl)CC1; barrier 3.82 ± 0.02 eV; energy change -0.04 ± 0.02 eV

* * *

Reactions of C[C@@H]1N(CN)[C@@]12C[C@]2(C)N
1. C=N[C@]1([C@H](C)N)C[C@]1(C)N; barrier 2.05 ± 0.03 eV; energy change -0.63 ± 0.03 eV
2. C/C=[N+](/CN)[C-]1CC1(C)N; barrier 2.40 ± 0.04 eV; energy change 1.12 ± 0.03 eV
3. CC(=N)C[C-]1C(C)[NH+]1CN; barrier 2.43 ± 0.03 eV; energy change 1.14 ± 0.03 eV
4. C[C@H](NCN)C1=C[C@]1(C)N; barrier 3.67 ± 0.03 eV; energy change 0.41 ± 0.03 eV

* * *

Reactions of COC(N)=S.SC1=C(Br)OC1
1. CO[C@@](N)(S)[C@]1(Br)OCC1=S; barrier 1.03 ± 0.03 eV; energy change -0.31 ± 0.03 eV
2. CO[C@@](N)(S)[C@@]1(Br)OCC1=S; barrier 1.10 ± 0.03 eV; energy change -0.23 ± 0.03 eV
3. COC(=N)S[C@@]1(Br)OC[C@@H]1S; barrier 1.10 ± 0.03 eV; energy change -0.65 ± 0.03 eV
4. CO.NC(=S)SC1=C(Br)OC1; barrier 1.95 ± 0.03 eV; energy change 0.13 ± 0.03 eV

* * *

Reactions of FC(=S)C[SiH3].NC(=O)CCS
1. NC(O)(CCS)S/C(F)=C/[SiH3]; barrier 1.22 ± 0.03 eV; energy change 0.59 ± 0.03 eV
2. NC(=O)CCSC(F)(S)C[SiH3]; barrier 1.22 ± 0.03 eV; energy change -0.50 ± 0.03 eV
3. N/C(=C/CS)OC(F)(S)C[SiH3]; barrier 1.49 ± 0.03 eV; energy change 0.70 ± 0.03 eV

* * *

Reactions of C[C@@H]1C[C@]2(C)C[C@]12N(C)C
1. C=CC[C@]1(C)C[C@H]1N(C)C; barrier 2.92 ± 0.09 eV; energy change -0.05 ± 0.03 eV
2. C=C(C)C/C(=C\C)N(C)C; barrier 3.28 ± 0.09 eV; energy change -0.49 ± 0.03 eV
3. C=C1C[C@@H](C)[C@]1(C)N(C)C; barrier 3.68 ± 0.03 eV; energy change -0.14 ± 0.03 eV

* * *

Reactions of O=C1C[C@@H]2CC[C@H]1O2
1. O=C1C=CCCC1O; barrier 2.83 ± 0.01 eV; energy change -0.17 ± 0.01 eV
2. O=C1C=CCC(O)C1; barrier 3.42 ± 0.01 eV; energy change -0.09 ± 0.01 eV
3. OC1=C2CCC(C1)O2; barrier 3.76 ± 0.01 eV; energy change 2.44 ± 0.01 eV
4. CCC1OC=CC1=O; barrier 4.19 ± 0.01 eV; energy change 0.08 ± 0.01 eV

* * *

Reactions of CCSC(O)S.CO/C(Cl)=C\N
1. CCS[C@@H](S)O[C@H](N)[C@H](Cl)OC; barrier 1.55 ± 0.04 eV; energy change -0.89 ± 0.04 eV